Isomers by computed energy, kcal/mol (electronic energies, gas phase; best shapes found; machine-learned potential, ±0.6 kcal/mol)

O=S(=O)(O)CCCO  0
O=S1(O)(O)CCCO1  39
O=S(O)(O)=CCCO  46

NSC(=O)Br  0
NOC(=S)Br  47
SC1(Br)NO1  62

C=C(/C=N/C)CC(=O)O  0
C/N=C/C1COC(=O)C1  0
CN/C=C1/COC(=O)C1  4
CN/C=C(/C=O)CC=O  11
C=C(/C=N/C)COC=O  18
CN/C=C1\C=C(O)OC1  26

C[C@H](O)[C@@]1(C=O)ONS1  0
C[C@@H]1O[C@@H](O)[C@@]12ONS2  9
CC(O)/C(C=O)=[S+]/N[O-]  10